Computed reactions, easiest found (gas phase, no zero-point energy; products apart; ±0.02 eV)

CCC1=COC=NC1

| product | reaction energy (eV) | barrier (eV) |
|---|---|---|
| C#N.C=C(C=O)CC | 0.62 | 1.99 |
| CC[C@@H]1C=N[C@@H]2O[C@@H]21 | 0.66 | 3.28 |
| CCC1(C=O)C=NC1 | 0.85 | 3.40 |
| CCC1=CN[C@@H]2O[C@H]12 | 0.71 | 3.45 |
| CCC1=COCN=C1 | 0.17 | 3.99 |